Computed reactions and their energies (electronic energies, gas phase; products apart; closed-shell steps only; machine-learned potential, ±2 kJ/mol)

CC1=C[C:1](C)([SH:2])[CH:3]=C1>>CC1=C[CH:3]([SH:2])[C:1](C)=C1
broken C1–S2; formed S2–C3
ΔE -10 kJ/mol

CC1=[CH:1][C:2](C)([SH:3])C=C1>>CC1=CC=[C:2](C)[CH:1]1[SH:3]
broken C2–S3; formed C1–S3
ΔE -10 kJ/mol

CC1=[CH:1]C(C)([SH:2])[CH:3]=C1>>CC1=C[C@@H:3]2[C@](C)([CH2:1]1)[S:2]2
broken S2–H4; formed C1–H4, S2–C3
ΔE -13 kJ/mol

CC1=[CH:1]C(C)([SH:2])[CH:3]=C1>>CC1=C[CH2:3][C@]2(C)[C@H:1]1[S:2]2
broken S2–H4; formed C1–S2, C3–H4
ΔE -13 kJ/mol

CC1=C[C:1](S)([CH3:2])[CH:3]=C1>>CC1=C[CH:3]([CH3:2])[C:1](S)=C1
broken C1–C2; formed C2–C3
ΔE -8 kJ/mol

CC1=[CH:1][C:2](S)([CH3:3])C=C1>>CC1=CC=[C:2](S)[CH:1]1[CH3:3]
broken C2–C3; formed C1–C3
ΔE -9 kJ/mol

CC[N:1](COC)[CH2:2][NH2:3]>>CC[NH:1]COC.[CH2:2]=[NH:3]
broken N1–C2, N3–H4; formed N1–H4
ΔE 81 kJ/mol

CCN(CN)[CH2:1][O:2][CH3:3]>>CCN(CN)[CH:1]=[O:2].[CH4:3]
broken C1–H4, O2–C3; formed C3–H4
ΔE -84 kJ/mol